Easiest reactions found, calculated (electronic energies, gas phase; relative to separate molecules; from a machine-learned potential)

**C=C(O)C(=O)C(O)=S**
  C=C(O)C1(O)SC1=O   barrier 27.1 ± 0.6 kcal/mol, ΔE +15.5 ± 0.6 kcal/mol
  C=C(O)C(=O)C(=O)S   barrier 36.2 ± 0.6 kcal/mol, ΔE -3.4 ± 0.6 kcal/mol  ([1,3] hydrogen shift)
  O=C1CC1(O)C(O)=S   barrier 38.6 ± 0.6 kcal/mol, ΔE +25.1 ± 0.6 kcal/mol
  O=C1CC(O)(S)C1=O   barrier 51.5 ± 0.6 kcal/mol, ΔE +12.4 ± 0.6 kcal/mol
  CC(=O)C(=O)C(O)=S   barrier 68.2 ± 0.6 kcal/mol, ΔE -4.5 ± 0.6 kcal/mol  ([1,3] hydrogen shift)

---

**C/N=N/C1=CC1.COC(Cl)C=O**
  C=NN(C1=CC1)[C@H](O)[C@@H](Cl)OC   barrier 24.9 ± 0.8 kcal/mol, ΔE -24.4 ± 0.8 kcal/mol  (addition)
  COC(Cl)C(=O)N(C)N=C1CC1   barrier 30.7 ± 0.9 kcal/mol, ΔE -53.8 ± 0.8 kcal/mol  (addition)
  C/N=N/C1(OCC(Cl)OC)C=C1   barrier 34.5 ± 0.9 kcal/mol, ΔE -16.3 ± 0.9 kcal/mol  (addition)
  C/N=N/C1(COC(Cl)C=O)CC1   barrier 49.3 ± 2.2 kcal/mol, ΔE -57.4 ± 0.8 kcal/mol  (addition)

---

**C=C(C)CSC.CCC#CNN**
  CC=C=C(NN)C(C)(C)CSC   barrier 34.7 ± 0.9 kcal/mol, ΔE -29.5 ± 0.8 kcal/mol  (addition)